Calculated reactions, lowest barriers found (gas phase, electronic energies; products apart; ±0.9 kcal/mol)

Reactions of O=C(/C=C/C(O)OC(F)(F)F)CO
→ O=C/C=C/C(=O)CO.OC(F)(F)F: activation energy 41.5 kcal/mol, reaction energy 8.2 kcal/mol
→ O[C@@H](/C=C/[C@@]1(O)CO1)OC(F)(F)F: activation energy 56.4 kcal/mol, reaction energy 21.4 kcal/mol
→ C=O.O=C=CCC(O)OC(F)(F)F: activation energy 61.1 kcal/mol, reaction energy 23.5 kcal/mol
→ O/C=C(O)\C=C\C(O)OC(F)(F)F: activation energy 70.9 kcal/mol, reaction energy 11.2 kcal/mol
→ OCC(O)=C=CC(O)OC(F)(F)F: activation energy 73.9 kcal/mol, reaction energy 27.2 kcal/mol
→ O=C1CO[C@@H]1C[C@@H](O)OC(F)(F)F: activation energy 74.7 kcal/mol, reaction energy 9.4 kcal/mol
→ O=C(CO)C[C@@H]1O[C@H]1OC(F)(F)F: activation energy 75.1 kcal/mol, reaction energy 14.5 kcal/mol
→ C=O.O=C/C=C/C(O)OC(F)(F)F: activation energy 108.2 kcal/mol, reaction energy 25.3 kcal/mol